Calculated reactions and barriers (gas phase, no zero-point energy; from a machine-learned potential)

C=[C:1]=CC1=C(C)[NH:2]1>>C=[CH:1]/C=C1C(C)=[N:2]/1
broken N2–H3; formed C1–H3
reaction energy -1.60 ± 0.02 eV; Ea = 1.48 ± 0.02 eV

C=[C:1]=CC1=C([CH3:2])N1>>C=[CH:1]/C=C1/NC1=[CH2:2]
broken C2–H3; formed C1–H3
reaction energy -1.23 ± 0.02 eV; Ea = 1.74 ± 0.02 eV

C[C:2]1=C(C=C=[CH2:1])N1>>C[CH:2]1N/C1=C/C#[CH:1]
broken C1–H3; formed C2–H3
reaction energy -1.04 ± 0.02 eV; Ea = 2.03 ± 0.02 eV

C=C1SC(CC)=[N:3][N:2]=C=[N:1]1>>C=C1SC(CC)=[N:3][N:1]1C#[N:2]
broken N2–N3; formed N1–N3
reaction energy -1.36 ± 0.03 eV; Ea = 1.25 ± 0.09 eV

C=C1N=[C:1]=NN=[C:2](CC)S1>>C=C1N=[C:1]2N=N[C:2]2(CC)S1
formed C1–C2
reaction energy 0.30 ± 0.03 eV; Ea = 1.78 ± 0.03 eV

C=[C:1]1N=[C:2]=N[N:3]=C(CC)[S:4]1>>C=[C:1]=N[C:2]1=N[N:3]1C(CC)=[S:4]
broken C1–S4; formed C2–N3
reaction energy 1.48 ± 0.03 eV; Ea = 2.30 ± 0.03 eV

C=C1N=C=NN=[C:1]([CH2:2]C)[S:3]1>>C=C(N=C=NN=[C:1]=[CH:2]C)[SH:3]
broken C1–S3, C2–H4; formed S3–H4
reaction energy 0.76 ± 0.03 eV; Ea = 2.35 ± 0.03 eV